Isomers, calculated energies in kcal/mol (electronic energies, gas phase; best shapes found)

isomer,energy
O=C(O)C(=O)C(=S)SN=S,0.0
Oc1oc(ON=S)c([S-])[s+]1,57.4 ± 2.1
O[C@@]12O[C@]1(ON=S)C(=S)S2,70.0 ± 2.1